Calculated reaction energies (gas phase, no zero-point energy; products apart; ±0.6 kcal/mol)

Reactions of O=CC(=O)C(=O)C(F)F
→ O=C=C(O)C(F)F.[C-]#[O+]: ΔE = 7.2 kcal/mol
→ O=C([C]O)C(F)F.[C-]#[O+]: ΔE = 47.0 kcal/mol
→ O=C1C(=O)[C@@H](F)O[C@H]1F: ΔE = -6.3 kcal/mol
→ O=CC(=O)C(O)=C(F)F: ΔE = 3.9 kcal/mol

---

Reactions of NC1CN(OCCO)CO1
→ NC1C=NCO1.OCCO: ΔE = -21.4 kcal/mol
→ N=CCN(CO)OCCO: ΔE = 13.1 kcal/mol
→ N.OCCON1C=COC1: ΔE = 23.6 kcal/mol
→ N/C=C/N(CO)OCCO: ΔE = 13.1 kcal/mol
→ C=O.CON1COC(N)C1: ΔE = 24.7 kcal/mol

---

Reactions of O=C=C(CO)[N+](=O)[O-]
→ O=C1O[N+]([O-])=C1CO: ΔE = 3.5 kcal/mol
→ C=O.O=C=C=[N+]([O-])O: ΔE = 47.3 kcal/mol
→ O=C=C(CO)ON=O: ΔE = 8.5 kcal/mol
→ O=C1OCC1[N+](=O)[O-]: ΔE = -10.8 kcal/mol
→ O=C=C=[N+]([O-])OCO: ΔE = 29.9 kcal/mol